Calculated reactions, lowest barriers found (electronic energies, gas phase; closed-shell steps only; ±4 kJ/mol)

{"reactant": "O=C1NC(=O)[C@@H](OC(F)(F)F)[C@H]1S", "reactions_kj_mol": [{"product": "O=C1N[C@]2(O)S[C@@H]2[C@@H]1OC(F)(F)F", "barrier": 153, "reaction_energy": 88}, {"product": "O=C1N=C(O)[C@H](S)[C@@H]1OC(F)(F)F", "barrier": 229, "reaction_energy": 68, "type": "[1,3] hydrogen shift"}, {"product": "O=C1N=C(O)[C@@H](OC(F)(F)F)[C@H]1S", "barrier": 235, "reaction_energy": 67, "type": "[1,3] hydrogen shift"}, {"product": "O=C1N[C@@]2(O)S[C@@H]1[C@@H]2OC(F)(F)F", "barrier": 258, "reaction_energy": 141}, {"product": "O=C1NC(O)=C(S)C1OC(F)(F)F", "barrier": 325, "reaction_energy": 67, "type": "[1,3] hydrogen shift"}, {"product": "N=C(O)C(OC(F)(F)F)C(S)=C=O", "barrier": 370, "reaction_energy": 177}]}


{"reactant": "CC(=O)C[C@H]1C(=O)NC(=O)[C@@H]1Br", "reactions_kj_mol": [{"product": "CC(=O)C[C@H]1C(=O)N=C(O)[C@@H]1Br", "barrier": 240, "reaction_energy": 76, "type": "[1,3] hydrogen shift"}, {"product": "CC(=O)C[C@H]1C(O)=NC(=O)[C@@H]1Br", "barrier": 241, "reaction_energy": 73, "type": "[1,3] hydrogen shift"}, {"product": "C=C(O)C[C@H]1C(=O)NC(=O)[C@@H]1Br", "barrier": 302, "reaction_energy": 54, "type": "[1,3] hydrogen shift"}, {"product": "CC(=O)CC(=C=O)C(Br)C(N)=O", "barrier": 375, "reaction_energy": 131}, {"product": "CC(=O)/C=C/C(=O)NC(=O)CBr", "barrier": 442, "reaction_energy": 116}, {"product": "CC(=O)CCC(Br)C(=O)N=C=O", "barrier": 458, "reaction_energy": 77}, {"product": "CC(=O)CC(CBr)C(=O)N=C=O", "barrier": 475, "reaction_energy": 71}]}